Computed reactions, easiest found (gas phase, electronic energies; reactants and products apart; closed-shell steps only; ±0.6 kcal/mol)

Reactant: C=C/C(F)=C(C)\C=C/C
Product: CC1=CC(C)CC=C1F
Barrier: 31 kcal/mol
Reaction energy: -20 kcal/mol

Reactant: CC1=CC=CC(C)O1
Product: C/C=C\C=C/C(C)=O
Barrier: 27 kcal/mol
Reaction energy: 3 kcal/mol

Reactant: CC1=CC=CC(C)O1
Product: C=C/C=C\CC(C)=O
Barrier: 64 kcal/mol
Reaction energy: 6 kcal/mol

Reactant: CC1=CC=CC(C)O1
Product: CC1(C)C=CC=CO1
Barrier: 66 kcal/mol
Reaction energy: 2 kcal/mol

Reactant: CC1=CC=CC(C)O1
Product: C[C@@H]1C=C[C@H]2C[C@H]2O1
Barrier: 71 kcal/mol
Reaction energy: 20 kcal/mol

Reactant: CC1=CC=CC(C)O1
Product: C[C@@]12C=CC[C@]1(C)O2
Barrier: 73 kcal/mol
Reaction energy: 10 kcal/mol

Reactant: O=C(CO)NO.OC(S)(Cl)C=S
Product: OC/C(=N/O)O[C@@H](S)[C@](O)(S)Cl
Barrier: 42 kcal/mol
Reaction energy: -4 kcal/mol

Reactant: CS/C(=C(/C)O)N(C)SC
Product: C=C(O)/C(=N/C)SC.CS
Barrier: 40 kcal/mol
Reaction energy: 8 kcal/mol

Reactant: CS/C(=C(/C)O)N(C)SC
Product: C/N=C(\SC)C(C)O.C=S
Barrier: 43 kcal/mol
Reaction energy: 14 kcal/mol

Reactant: CS/C(=C(/C)O)N(C)SC
Product: C.CSN(C)C(=S)C(C)=O
Barrier: 62 kcal/mol
Reaction energy: -5 kcal/mol

Reactant: CS/C(=C(/C)O)N(C)SC
Product: C=C=C(SC)N(C)SC.O
Barrier: 86 kcal/mol
Reaction energy: 34 kcal/mol